Easiest reactions found, calculated (electronic energies, gas phase)

C[C@@H]1C[C@]2(C(Cl)Cl)C[C@]12O
1. C=C(C/C(O)=C/C)C(Cl)Cl; barrier 47 ± 1 kcal/mol, ΔE -14 ± 1 kcal/mol
2. C[C@@H]1C[C@H](C(Cl)Cl)CC1=O; barrier 64 ± 1 kcal/mol, ΔE -43 ± 1 kcal/mol
3. C[C@@H]1C[C@@](C)(C(Cl)Cl)C1=O; barrier 67 ± 1 kcal/mol, ΔE -24 ± 1 kcal/mol
4. CC1CC(C(Cl)Cl)=C1CO; barrier 77 ± 2 kcal/mol, ΔE -3 ± 1 kcal/mol
5. CCCC1(C(Cl)Cl)CC1=O; barrier 82 ± 1 kcal/mol, ΔE +1 ± 1 kcal/mol